Isomers by computed energy, kcal/mol (electronic energies, gas phase; best shapes found; from a machine-learned potential, ±0.6 kcal/mol)

isomer,energy
N/C(Cl)=N\C1=C(Cl)C(=O)S1,0.0
N/C(Cl)=N\C(=S)C(Cl)=C=O,1.2
O=C=C(Cl)C1=NC(Cl)NS1,16.3
O=C1SNC(Cl)N=C=C1Cl,34.3

---

isomer,energy
NC1=NC(=O)NCC1,0.0
N=C1CCN=C(O)N1,8.4
NC1=NC(O)=NCC1,8.9
N=C1CCNC(O)=N1,9.1
NC1=CCNC(O)=N1,16.0
NC1=CCN=C(O)N1,18.3
NC1CC=NC(O)=N1,24.2
CC/N=C(/O)N=C=N,33.5
N[C@]12C[C@H]1NC(O)=N2,34.0
C=N/C(O)=N\C(=C)N,44.5